Easiest reactions found, calculated (electronic energies, gas phase; products apart; closed-shell steps only; from a machine-learned potential)

N=C1CCO[C@@H]2C[C@H]12
- C=C1CC(=N)CCO1: barrier 2.62 ± 0.09 eV, energy change -0.48 ± 0.02 eV

CCN/C(F)=C(/C)Br
- C=C.CC(Br)C(=N)F: barrier 2.28 ± 0.02 eV, energy change 0.53 ± 0.02 eV  (loss of ethylene)
- CCN=C=C(C)Br.F: barrier 2.46 ± 0.02 eV, energy change 0.92 ± 0.02 eV  (loss of hydrogen fluoride)